Isomers by computed energy, kcal/mol (electronic energies, gas phase; best shapes found)

CNC1=C(N)NCC1 < CNC1(C(=N)N)CC1 < CCNC(N)=C=NC < CN[C@@]12CCN1[C@H]2N < CNC1=C([NH-])[NH2+]CC1 < C/N=C1\CCN[C-]1[NH3+] < CNC1=C([NH3+])[N-]CC1
0.0, 3.5 ± 0.6, 24.4 ± 0.6, 29.0 ± 0.6, 36.4 ± 0.6, 40.5 ± 0.6, 46.3 ± 0.6

---

CO[C@@H](F)[C@H](Br)C=O < CO[C@H](Br)[C@@H](F)C=O < COC(F)/C(Br)=C\O < CO[C@@H](C=O)[C@@H](F)Br < COC(F)/C=C\OBr
0.0, 6.0 ± 0.6, 6.9 ± 0.6, 10.6 ± 0.6, 42.3 ± 0.6

---

CC(=S)SC1CCCC[SiH2]C1 < C[C@@]1(S)CC=CC[C@H](C[SiH3])S1 < C=C([SiH3])CCC(C)SC(C)=S < C=CCCC(C[SiH3])SC(C)=S
0.0, 19.2 ± 0.8, 21.5 ± 0.8, 23.9 ± 0.8

---

NCC(=O)NO < NC/C(O)=N\O < NCO/N=C\O < NCC(O)N=O < [NH2+]=CC(O)N[O-]
0.0, 8.5 ± 0.4, 8.8 ± 0.4, 26.4 ± 0.4, 56.2 ± 2.0

---

C=CC(C)C(=O)N=C=CC < CC#CN1C(=O)[C@@H](C)[C@@H]1C < CC=C=NC(C)C(C)=C=O < CC#CNC(C)C(C)=C=O
0.0, 0.5 ± 0.7, 8.0 ± 0.7, 19.7 ± 0.7

---

C/N=C1/C=C=CCS1 < C/N=C/C#CC1CS1 < CN=C=C=C=CCS < C[N+]#CC#CCC[S-]
0.0, 2.0 ± 0.6, 14.3 ± 0.6, 51.2 ± 2.1